Computed reactions, easiest found (electronic energies, gas phase; products apart; ±0.03 eV)

From CCOC1=C(Br)NC(=O)CC1
* CCOC1=C(Br)N=C(O)CC1, activation energy 1.97 eV, ΔE 0.41 eV
* C=C.O=C1CCC(=O)C(Br)N1, activation energy 1.99 eV, ΔE 0.27 eV
* CCOC(CC=C=O)C(=N)Br, activation energy 2.81 eV, ΔE 1.16 eV
* CC[C@@]12CCC(=O)N[C@]1(Br)O2, activation energy 2.97 eV, ΔE -0.18 eV
* CCO/C(=C/CC=O)C(=N)Br, activation energy 3.27 eV, ΔE 1.12 eV
* CCO.O=C1CC=C=C(Br)N1, activation energy 3.54 eV, ΔE 2.48 eV
* Br.CCOC1=C=NC(=O)CC1, activation energy 3.58 eV, ΔE 2.65 eV